[1,5] shift of a group, calculated (electronic energies, gas phase; closed-shell steps only)

reaction energy, barrier in kcal/mol
CB(C)Cc1ccco1 | C=C1C=CC(B(C)C)O1 | 14.9 ± 0.6 | 61.4 ± 0.6
C=NC=C=C1CCO1 | C1#COCCC/N=C\1 | -0.5 ± 0.6 | 55.7 ± 0.6
C=NC(=C=C(C)OC)C(O)O | CC/N=C(\C#COC)C(O)O | 6.4 ± 0.8 | 79.7 ± 0.8
C#C/C(C)=N\OC=O | CC(=C=CC=O)N=O | 16.3 ± 0.6 | 53.8 ± 0.6
C=C(OCl)SCS | C=C([O-])SC[SH+]Cl | 3.5 ± 2.1 | 15.6 ± 2.1
C=NC1=C(OC)C1F | COC1=CC/1=N\CF | -4.2 ± 0.6 | 44.2 ± 0.6
CB(C)Cc1ccncc1 | C=C1C=CN(B(C)C)C=C1 | -7.8 ± 0.7 | 79.0 ± 0.7
CC/C(C=O)=C(\Br)OCN | CC/C(=C/OCN)C(=O)Br | -4.5 ± 0.7 | 20.8 ± 0.7
C=N/C=C\C1(CBr)CO1 | BrCC/N=C\C=C1\CO1 | 5.9 ± 0.6 | 72.2 ± 0.6
C=N/C=C\C1(CBr)CO1 | BrCC1=CC=NCCO1 | -28.9 ± 0.6 | 54.3 ± 0.6